Loss of formaldehyde: 10 computed examples (electronic energies, gas phase; closed-shell steps only; ±2 kJ/mol)

barrier in kJ/mol
COC(Br)CCCO>>C=O.CCC(Br)OC  403
O=CCCC(Br)CO>>C=O.O=CCCCBr  411
C#CC(Br)CCCO>>C#CC(Br)CC.C=O  393
OC/C=C(\O)F>>C=C(O)F.C=O  315
CC(C)(CN)/N=C(\O)OCO>>C=O.CC(C)(CN)NC(=O)O  80
C=C[C@H](C[C@H](C=C)C(=O)O)OC>>C=CC(C/C=C/C)C(=O)O.C=O  208
C=C[C@@H](CO)C[C@H](Br)C=C>>C=CCCC(Br)C=C.C=O  386
CCCC(=S)C(C)OC>>C/C=C(/S)CCC.C=O  192
CP(C)(=O)[C@@H]1C[C@@H](C=O)CO1>>C=O.CP(C)(=O)C1C=CCO1  333
OCCC(Br)Br>>C=O.CC(Br)Br  409